Calculated relative energies of isomers, kcal/mol (gas phase, no zero-point energy; best shapes found; from a machine-learned potential, ±0.6 kcal/mol)

isomer,energy
C/C=C/C(C)NC(=O)CSC,0.0
CSCC1=N[C@H](C)C[C@H](C)O1,0.1
C/C=C/C(C)/N=C(\O)CSC,16.9

---

isomer,energy
F/C=C/C=C=C=S,0.0
FC1C=CC1=C=S,3.9
FC(=S)C1=CC=C1,22.5
FC1=C[C@H]2C(=S)[C@@H]12,24.4